[R]C1=CC(=O)C=CC1=O with formonitrile oxide ([3+2] cycloaddition): calculated barriers for 11 substituents R (gas phase, electronic energies; relative to separate molecules; lowest routes found; ±4 kJ/mol)

R = aminomethyl: C#[N+][O-].NCC1=CC(=O)C=CC1=O → NCC1=CC(=O)[C@H]2ON=C[C@H]2C1=O

barrier, reaction energy (kJ/mol)
methylthio: 57, -137
trifluoromethoxy: 51, -140
mercapto: 50, -148
isopropyl: 43, -151
acetamido: 45, -148
amino: 44, -151
ethynyl: 41, -148
2-hydroxyethyl: 46, -150
aminomethyl: 42, -151
formyl: 51, -147
hydroxy: 44, -149